Computed reactions and their energies (gas phase, electronic energies; reactants and products apart)

{
  "reactant": "CC(N)C(=S)S.CC1=NC#S#C1",
  "reactions_kj_mol": [
    {
      "product": "CC1=N[C@@H]2S[C@]12SC(=S)[C@H](C)N",
      "reaction_energy": -238,
      "error": 9
    }
  ]
}

* * *

{
  "reactant": "CC/C(=N/O)N1OCS1",
  "reactions_kj_mol": [
    {
      "product": "CCC(=N/O)/N=S1\\CO1",
      "reaction_energy": -64,
      "error": 3,
      "type": "[1,2] shift of a group"
    }
  ]
}

* * *

{
  "reactant": "C=C=C(O)OC(C)CC",
  "reactions_kj_mol": [
    {
      "product": "C/C=C/C.C=CC(=O)O",
      "reaction_energy": -116,
      "error": 2
    },
    {
      "product": "C=CC(=O)O.C=CCC",
      "reaction_energy": -106,
      "error": 2
    },
    {
      "product": "C/C=C\\C.C=CC(=O)O",
      "reaction_energy": -112,
      "error": 2
    },
    {
      "product": "C=C[C-](O)/[O+]=C(/C)CC",
      "reaction_energy": 106,
      "error": 9,
      "type": "[1,4] hydrogen shift"
    },
    {
      "product": "C=C=C=O.CCC(C)O",
      "reaction_energy": 55,
      "error": 2
    },
    {
      "product": "CC#CO.CCC(C)=O",
      "reaction_energy": 40,
      "error": 2
    }
  ]
}

* * *

{
  "reactant": "COC(C)NSN",
  "reactions_kj_mol": [
    {
      "product": "COC(C)N.N=S",
      "reaction_energy": 149,
      "error": 2
    },
    {
      "product": "C/C=N/SN.CO",
      "reaction_energy": 67,
      "error": 2,
      "type": "loss of methanol"
    },
    {
      "product": "CC=O.CNSN",
      "reaction_energy": 48,
      "error": 2,
      "type": "loss of acetaldehyde"
    },
    {
      "product": "C.CO/C=N/SN",
      "reaction_energy": 48,
      "error": 2,
      "type": "loss of methane"
    }
  ]
}

* * *

{
  "reactant": "CC(N)([SiH3])OC[SiH3]",
  "reactions_kj_mol": [
    {
      "product": "CC(=N)[SiH3].OC[SiH3]",
      "reaction_energy": 64,
      "error": 2
    },
    {
      "product": "CC(N)=[SiH2].OC[SiH3]",
      "reaction_energy": 144,
      "error": 2
    },
    {
      "product": "COC(C)([SiH3])N[SiH3]",
      "reaction_energy": -56,
      "error": 2
    },
    {
      "product": "C=C([SiH3])OC[SiH3].N",
      "reaction_energy": 59,
      "error": 2,
      "type": "loss of ammonia"
    },
    {
      "product": "C.N=C([SiH3])OC[SiH3]",
      "reaction_energy": 22,
      "error": 2,
      "type": "loss of methane"
    }
  ]
}

* * *

{
  "reactant": "FC1=C(F)SNO1",
  "reactions_kj_mol": [
    {
      "product": "N=[S+]/C(F)=C(\\[O-])F",
      "reaction_energy": -188,
      "error": 2,
      "type": "ring opening"
    }
  ]
}

* * *

{
  "reactant": "CNC(C)=C=C=C(C)Cl",
  "reactions_kj_mol": [
    {
      "product": "C/N=C(\\C)C#CC(C)Cl",
      "reaction_energy": -19,
      "error": 3,
      "type": "[1,5] hydrogen shift"
    },
    {
      "product": "C=C=C=C=C(C)NC.Cl",
      "reaction_energy": 120,
      "error": 3,
      "type": "loss of hydrogen chloride"
    },
    {
      "product": "C=C([C-]=C=C(C)Cl)[NH2+]C",
      "reaction_energy": 211,
      "error": 3,
      "type": "[1,3] hydrogen shift"
    }
  ]
}

* * *

{
  "reactant": "O=C=C1CC1C#CN=O",
  "reactions_kj_mol": [
    {
      "product": "C=C1C=C(C#[N+][O-])C1=O",
      "reaction_energy": -207,
      "error": 3,
      "type": "[2,3] sigmatropic shift"
    },
    {
      "product": "N#CC1=C2CC12.O=C=O",
      "reaction_energy": -289,
      "error": 3,
      "type": "loss of carbon dioxide"
    },
    {
      "product": "O=C=C1CC1=C=C=NO",
      "reaction_energy": -25,
      "error": 3,
      "type": "[1,5] hydrogen shift"
    }
  ]
}